Easiest reactions found, calculated (gas phase, electronic energies; relative to separate molecules; from a machine-learned potential)

N=C1CCOC1P
  N=C(C=P)CCO   barrier 212 ± 2 kJ/mol; energy change 15 ± 2 kJ/mol
  P[C@@]12N[C@@H]1CCO2   barrier 274 ± 2 kJ/mol; energy change 64 ± 2 kJ/mol
  C=CC(=N)C(O)P   barrier 310 ± 2 kJ/mol; energy change 22 ± 2 kJ/mol
  NC1=C(P)OCC1   barrier 312 ± 2 kJ/mol; energy change -5 ± 2 kJ/mol
  N/C(=C/P)CC=O   barrier 352 ± 9 kJ/mol; energy change -18 ± 2 kJ/mol
  N#CCCOCP   barrier 396 ± 2 kJ/mol; energy change 6 ± 2 kJ/mol
  CCOC(P)C#N   barrier 403 ± 2 kJ/mol; energy change 11 ± 2 kJ/mol


C#CC(O)(Cl)Cl.C/C=C1/CC1=N
  CC1C=C(C(O)(Cl)Cl)NC2=C1C2   barrier 82 ± 4 kJ/mol; energy change -200 ± 4 kJ/mol
  C=CC1(/C=C/C(O)(Cl)Cl)CC1=N   barrier 114 ± 4 kJ/mol; energy change -231 ± 4 kJ/mol
  CC1C(C(O)(Cl)Cl)=CNC2=C1C2   barrier 129 ± 4 kJ/mol; energy change -202 ± 4 kJ/mol
  CC(/C=C/C(O)(Cl)Cl)C1=CC1=N   barrier 131 ± 4 kJ/mol; energy change -195 ± 4 kJ/mol
  C=C(C(C)C1=CC1=N)C(O)(Cl)Cl   barrier 144 ± 4 kJ/mol; energy change -194 ± 4 kJ/mol